Computed reactant, transition state and product (gas phase, no zero-point energy; ±2 kJ/mol)

BrC1=C2NCC2N1 → N=C(Br)C1=CCN1 (ring opening)

Start (Å)
Br -3.030 -0.483 -0.432
C -1.283 0.129 -0.623
C -0.416 0.822 0.174
N 0.168 0.613 1.476
C 1.083 -0.358 0.755
C 0.715 0.262 -0.633
N -0.284 -0.442 -1.468
H -0.464 0.166 2.132
H 2.121 -0.254 1.057
H 0.742 -1.390 0.822
H 1.463 0.853 -1.151
H -0.298 -0.226 -2.460

Saddle point (Å), 92 kJ/mol above the start
Br -3.172 0.012 -0.664
C -1.297 0.057 -0.653
C -0.398 0.659 0.193
N 0.126 0.471 1.533
C 1.323 -0.190 0.862
C 0.805 0.311 -0.481
N -0.530 -0.636 -1.553
H -0.426 -0.184 2.078
H 2.286 0.203 1.184
H 1.297 -1.273 0.957
H 1.344 0.800 -1.276
H -0.840 -0.539 -2.531

Product (Å), -189 kJ/mol from the start
Br -2.904 -0.084 -0.142
C -1.201 -0.067 -1.057
C -0.063 0.017 -0.148
N -0.076 0.268 1.254
C 1.421 0.124 1.194
C 1.276 -0.017 -0.301
N -1.076 -0.148 -2.304
H -0.558 -0.418 1.822
H 1.936 1.011 1.555
H 1.780 -0.765 1.710
H 1.944 -0.008 -1.143
H -1.963 -0.219 -2.792

Changing bonds at start, saddle and product (Å; atoms numbered as listed): C6–N7 1.48, 1.96, 3.09